Isomers, calculated energies in kJ/mol (gas phase, electronic energies; best shapes found; ±2 kJ/mol)

| isomer | energy |
|---|---|
| CCC(=C=C=O)C(=O)OC | 0 |
| COC(=O)CCC#CC=O | 5 |
| COC1(O)CCC1=C=C=O | 123 |

| isomer | energy |
|---|---|
| C/N=C(C)\C=C/F | 0 |
| C=N/C(C)=C\CF | 4 |
| C=C(/C=C\F)NC | 5 |
| C=N[C@@]1(C)C[C@H]1F | 59 |

| isomer | energy |
|---|---|
| C=N/C=C1\CC\C1=C(/N)CC | 0 |
| C/C=C(/N)C1=C(/C=N\C)CC1 | 20 |
| CC/C(N)=C1/CC=C1/C=N\C | 31 |
| C=CC(=C=C(N)CC)/C=N\C | 57 |
| C=[NH+][CH-]C1=CC/C1=C(\N)CC | 123 |

| isomer | energy |
|---|---|
| COC(=O)/C=C(\S)Cl | 0 |
| COC(=S)CC(=O)Cl | 0 |
| COC(=O)CC(=S)Cl | 2 |
| CO/C(O)=C/C(=S)Cl | 19 |